Calculated relative energies of isomers, eV (electronic energies, gas phase; best shapes found; from a machine-learned potential, ±0.03 eV)

| isomer | energy |
|---|---|
| CB1CC(C)=C(C)C1C | 0.00 |
| CC1=C(C)C(C)CBC1 | 0.39 |
| C[C@@H]1CB2C[C@]2(C)[C@@H]1C | 1.64 |